Calculated start, saddle point and product (electronic energies, gas phase; machine-learned potential, ±0.4 kcal/mol)

CC#CNCS → C=S.CC=C=N

Reactant (Å):
C 1.5 1.3 -1.8
C 0.8 0.3 -1.0
C 0.2 -0.6 -0.4
N -0.4 -1.5 0.4
C -0.9 -1.0 1.7
S -2.3 0.1 1.6
H 1.0 1.5 -2.7
H 1.6 2.2 -1.2
H 2.5 1.0 -2.0
H -1.1 -2.0 -0.1
H -0.1 -0.6 2.2
H -1.3 -1.9 2.2
H -1.7 1.1 0.9

Transition state (Å), 29.4 kcal/mol above it:
C -0.2 -1.1 -2.0
C -0.3 -0.1 -0.9
C 0.5 0.9 -0.4
N 0.7 1.3 0.8
C 0.2 0.5 2.0
S -1.4 -0.3 1.7
H 0.8 -1.1 -2.4
H -0.9 -0.9 -2.8
H -0.4 -2.1 -1.5
H 0.7 2.3 0.9
H 0.2 1.2 2.8
H 1.0 -0.3 2.1
H -1.2 -0.1 -0.1

Product (Å), at +8.0 kcal/mol:
C -0.5 -0.9 -1.8
C -0.7 0.3 -1.1
C 0.2 1.0 -0.4
N 1.0 1.6 0.3
C 0.4 -0.2 2.7
S -0.7 -1.2 2.0
H 0.6 -1.2 -1.8
H -0.8 -0.8 -2.9
H -1.0 -1.8 -1.4
H 1.6 2.3 -0.2
H 0.1 0.7 3.2
H 1.5 -0.4 2.5
H -1.7 0.7 -1.0

Changing bonds at start, saddle and product (Å; atoms numbered as listed): N4–C5 1.45, 1.53, 3.01; S6–H13 1.34, 1.89, 3.72; C2–H13 3.21, 1.20, 1.08